Calculated relative energies of isomers, eV (electronic energies, gas phase; best shapes found)

C[C@H]1C(=O)CCO[C@H]1O < CC(C=O)C(=O)CCO < C[C@H]1C(O)=CCO[C@H]1O < C=CC(O)OCCC=O
0.00, 0.42 ± 0.02, 0.50 ± 0.02, 1.27 ± 0.02

CCOC(C)(N)C#N < C=C(N)C(=N)OCC < C=C([NH-])C(=[NH2+])OCC < CCOC1(N)CC1=N
0.00, 0.11 ± 0.02, 1.65 ± 0.03, 1.72 ± 0.02

C=C/C(=N\N)C(=C)N < C/C=C1\C(=N)CN1N < C=CC1=C(N)CN1N < CC=C=C(N)CN=N < C=CC(=C=N)N(C)N
0.00, 0.72 ± 0.02, 1.02 ± 0.02, 1.03 ± 0.02, 1.22 ± 0.02

CCC1=C2CCSCC2C1=S < CCC#CC1(C=S)CCSC1 < CCC#C/C(C=S)=C\SCC < CCC#CC(=C=S)CSCC < CC=C=C=C(C=S)CSCC < CC/C=C1\C(=C=S)C1SCC
0.00, 0.87 ± 0.03, 1.16 ± 0.03, 1.56 ± 0.03, 1.64 ± 0.03, 2.02 ± 0.03